[1,4] hydrogen shift, calculated barrier and reaction energy (gas phase, no zero-point energy; closed-shell steps only)

(barrier, reaction energy; kcal/mol)
NC(=S)N1C=C1N>>N=C([S-])N1CC1=[NH2+]  16.4 ± 0.5  -7.5 ± 0.5
C=C(C)C/N=C(/[O-])F>>C=C([CH2-])CNC(=O)F  32.6 ± 0.6  23.6 ± 0.6
C=N/C(C)=C(\C)Cl>>C=[NH+][C-](C)C(=C)Cl  42.9 ± 0.5  21.4 ± 0.5
C/C=C1\N=C=CSC1N>>C=CC1=[NH+][C-]=CSC1N  45.8 ± 0.8  11.2 ± 0.7
N#CC(=S)C(=O)C=N>>N#CC(=[SH+])C([O-])=C=N  47.2 ± 2.1  20.1 ± 0.6
CC1=CC(=O)C1(Cl)N=O>>C=C1C=C([O-])C1(Cl)[NH+]=O  59.0 ± 2.1  29.5 ± 2.1
CNC1=C(C)C(C)C(Br)=C=N1>>CNc1[nH+][c-]c(Br)c(C)c1C  62.7 ± 0.8  -32.1 ± 0.8
C#C/C(=C/C)OCC>>C#C[C-](CC)/[O+]=C/C  77.9 ± 2.0  41.3 ± 2.0
C=C1CCBO1>>CC1=[O+][BH-]=CC1  80.9 ± 0.4  35.0 ± 0.4
C=C1CC(C)C(=O)N1>>CC1=[NH+]C([O-])=C(C)C1  84.0 ± 0.6  33.6 ± 0.6